Calculated reaction energies (gas phase, electronic energies; products apart; ±0.6 kcal/mol)

reactant: CCC(F)=C=C=CS
product: CCC(F)=C=CC=S
reaction energy: -9.6 kcal/mol

reactant: CCC(F)=C=C=CS
product: CC/C(F)=C/C1=CS1
reaction energy: 3.6 kcal/mol

reactant: CCC(F)=C=C=CS
product: CC/C(F)=C\C1=CS1
reaction energy: 2.0 kcal/mol

reactant: CCC(F)=C=C=CS
product: CC=C=C=C=CS.F
reaction energy: 19.0 kcal/mol

reactant: CCC(F)=C=C=CS
product: FC1(C#CCS)CC1
reaction energy: 4.2 kcal/mol